Calculated barriers (gas phase, no zero-point energy; ±2 kJ/mol)

product, barrier (kJ/mol)

C=CC(=O)C(N)CO
C=C[C@]1(O)OC[C@H]1N	214
CC=C=O.N=CCO	257
CC=C=O.N/C=C\O	301
C=C=C(O)C(N)CO	311